Lowest calculated barriers found (electronic energies, gas phase; products apart; machine-learned potential, ±3 kJ/mol)

Reactant: C=C/C=C(\CPO)SCC
Product: C=CC/C(CP[O-])=[S+]\CC
Barrier: 130 kJ/mol
Reaction energy: 101 kJ/mol

Reactant: C=C/C=C(\CPO)SCC
Product: CCSC1=CCCP(O)C1
Barrier: 148 kJ/mol
Reaction energy: -96 kJ/mol

Reactant: C=C/C=C(\CPO)SCC
Product: C/C=C\C(=C\PO)SCC
Barrier: 182 kJ/mol
Reaction energy: 13 kJ/mol

Reactant: C=C/C=C(\CPO)SCC
Product: CCSC1(CPO)C=CC1
Barrier: 190 kJ/mol
Reaction energy: 58 kJ/mol

Reactant: C=C/C=C(\CPO)SCC
Product: C=CCC1(SCC)CP1O
Barrier: 209 kJ/mol
Reaction energy: -2 kJ/mol

Reactant: C=C/C=C(\CPO)SCC
Product: C=C.C=CCC(=S)CPO
Barrier: 219 kJ/mol
Reaction energy: 116 kJ/mol